Computed reactions, easiest found (gas phase, no zero-point energy; products apart; machine-learned potential, ±0.7 kcal/mol)

reaction, reaction energy, barrier (kcal/mol)
CC(C)/C=N/OC(=O)CO >> CC(C)C#N.O=C(O)CO  -35.1  34.7
CC(C)/C=N/OC(=O)CO >> CC(C)/C=N/OC1(O)CO1  28.3  56.7
CC(C)/C=N/OC(=O)CO >> CC(C)=CNOC(=O)CO  7.9  68.7
CC(C)/C=N/OC(=O)CO >> CC(C)/C=N/O/C(O)=C\O  25.8  75.7